Computed reactions and their energies (electronic energies, gas phase; relative to separate molecules; products apart, ions in contact; closed-shell steps only; machine-learned potential)

From OB(O)CO[SiH3]

| product | reaction energy (kcal/mol) | kind |
|---|---|---|
| OBCO[SiH2]O | 5.2 ± 0.4 |  |
| OB1CO1.O[SiH3] | 47.2 ± 0.4 |  |
| O=CB(O)O.[SiH4] | 47.0 ± 0.4 |  |
| CO[SiH3].O=BO | 27.6 ± 0.4 |  |
| C=[O+][SiH2-].OBO | 94.9 ± 2.0 |  |

* * *

From CC1=CC=C(Br)OC(=S)O1

| product | reaction energy (kcal/mol) | kind |
|---|---|---|
| CC1(/C=C\C(=O)Br)OC1=S | 3.5 ± 0.7 | [1,5] shift of a group |
| CC(=O)C1C=C(Br)OC1=S | -15.1 ± 0.7 | [1,3] shift of a group |
| C=C=C/C=C(/Br)OC(=O)S | 8.8 ± 0.7 |  |
| C=C1C=CC(Br)OC(=S)O1 | 3.3 ± 0.7 | [1,5] hydrogen shift |

* * *

From CO[SiH2][Si](C)(C)C

| product | reaction energy (kcal/mol) | kind |
|---|---|---|
| C=O.C[Si](C)(C)[SiH3] | 44.8 ± 0.5 | loss of formaldehyde |
| C[OH+][SiH-][Si](C)(C)C | 55.2 ± 0.5 | [1,2] hydrogen shift |
| C[Si](C)(C)[SiH]1CO1.[H][H] | 44.9 ± 0.5 | loss of hydrogen |
| C.C[Si](C)(C)[SiH]=O | 15.2 ± 0.5 | loss of methane |

* * *

From ON(O)CBr

| product | reaction energy (kcal/mol) | kind |
|---|---|---|
| O.O=NCBr | -4.4 ± 0.4 | loss of water |
| OCN(O)Br | -7.6 ± 0.3 |  |
| O.O/N=C/Br | -18.7 ± 0.3 | loss of water |

* * *

From CC(Cl)C[SiH3].CON=C=N

| product | reaction energy (kcal/mol) | kind |
|---|---|---|
| CON(C=N)[SiH2]CC(C)Cl | -47.0 ± 0.7 | addition |

* * *

From CN(C)CO[SiH3]

| product | reaction energy (kcal/mol) | kind |
|---|---|---|
| C=[N+](C)C.[O-][SiH3] | 38.3 ± 0.5 | dissociation |
| CN(C)C=O.[SiH4] | 24.2 ± 0.4 |  |
| CN1CO[SiH2]C1.[H][H] | 15.7 ± 0.4 | loss of hydrogen |
| CN(C)C[SiH2]O | -13.8 ± 0.4 |  |

* * *

From N#CC1=CSCCN1

| product | reaction energy (kcal/mol) | kind |
|---|---|---|
| C=C.N#CC(=N)C=S | 43.9 ± 0.6 | retro-[4+2] cycloaddition |
| N#CC1C=[S+][CH-]CN1 | 42.7 ± 0.6 | hydrogen shift |
| C=CS/C=C(\N)C#N | 14.8 ± 0.6 |  |
| C=CNC(C#N)C=S | 29.0 ± 0.6 |  |
| C=N/C(C#N)=C\SC | 21.9 ± 0.6 |  |

* * *

From O=CCO[SiH2]Br

| product | reaction energy (kcal/mol) | kind |
|---|---|---|
| BrC1CO[SiH2]O1 | -3.1 ± 0.4 |  |
| Br[SiH2]OC1CO1 | 16.4 ± 0.4 |  |
| Br[SiH]1OCCO1 | -38.7 ± 0.4 |  |
| O/C=C/O[SiH2]Br | 10.1 ± 0.4 | [1,3] hydrogen shift |
| O=C=CO[SiH2]Br.[H][H] | 45.2 ± 0.4 | loss of hydrogen |
| CC(=O)O[SiH2]Br | -25.9 ± 0.4 |  |

* * *

From CCC(C)(CC)C(C)=S

| product | reaction energy (kcal/mol) | kind |
|---|---|---|
| C=C(S)C(C)(CC)CC | 5.1 ± 0.6 | [1,3] hydrogen shift |
| C=C(C)CC.CC(C)=S | 20.6 ± 0.6 |  |

* * *

From CC[C@@]1(N)C(=S)C[C@H]1C

| product | reaction energy (kcal/mol) | kind |
|---|---|---|
| C=C.CC1CC(S)=C1N | 28.8 ± 0.6 | loss of ethylene |
| CC[C@@]1(N)C(S)=C[C@H]1C | 7.4 ± 0.6 |  |
| CCCC(=S)C(=N)CC | -6.9 ± 0.6 |  |
| CC.CC1CC(=S)C1=N | 20.0 ± 0.6 | loss of ethane |

* * *

From CC1=C(C(=O)C#N)NC1

| product | reaction energy (kcal/mol) | kind |
|---|---|---|
| C=C(C)C(=N)C(=O)C#N | -12.6 ± 0.6 | ring opening |
| C=C1CN/C1=C(/O)C#N | 5.5 ± 0.6 | [1,5] hydrogen shift |
| CC1=CN/C1=C(\O)C#N | 8.2 ± 0.6 | [1,5] hydrogen shift |

* * *

From C/C(F)=C(/N)N1NCC1=C=O

| product | reaction energy (kcal/mol) | kind |
|---|---|---|
| CC1(F)OC#CCN/N=C/1N | 8.1 ± 0.8 | [3,3] sigmatropic shift |